[1,3] hydrogen shift, calculated barrier and reaction energy (gas phase, electronic energies; closed-shell steps only; from a machine-learned potential)

(barrier, reaction energy; kJ/mol)
C#CCCC(=O)CC(C)=O → C#CCCC(=O)/C=C(\C)O: 245 ± 2, 21 ± 2
CC(=O)CCC(=O)CCF → C=C(O)CCC(=O)CCF: 296 ± 3, 50 ± 3
CC(O)C(=S)CC=O → CC(O)/C(S)=C\C=O: 211 ± 2, -4 ± 2
O=C(O)CC(=O)CCl → O=C(O)/C=C(/O)CCl: 258 ± 2, 17 ± 2
CC(=O)CS → C/C(O)=C\S: 270 ± 1, 39 ± 1
CSCC(C)=O → CS/C=C(\C)O: 273 ± 2, 42 ± 2
CC(=O)CCC(=O)CS(C)=O → CC(=O)CC/C(O)=C/S(C)=O: 203 ± 3, 28 ± 3
COP(=O)(CC(=O)CSC)OC → COP(=O)(C/C(O)=C\SC)OC: 296 ± 4, 35 ± 4
CC(=O)CCC(C)=O → C=C(O)CCC(C)=O: 292 ± 1, 47 ± 1
C=CCCC(=O)CCl → C=CCC/C(O)=C\Cl: 275 ± 2, 44 ± 2